Calculated reaction energies (gas phase, electronic energies; reactants and products apart; closed-shell steps only; from a machine-learned potential, ±0.6 kcal/mol)

SC1=NOCC=C1
* S=C1C=CCON1, energy change -4.4 kcal/mol
* SC1=CC=CON1, energy change +7.8 kcal/mol

C1=C[C@@H]2C[C@H]1O2.COC1=C(C)N1
* COC1=N[C@]1(C)[C@@H]1C[C@@H]2C[C@H]1O2, energy change -79.7 kcal/mol
* CO[C@]1([C@@H]2C[C@H]3C[C@@H]2O3)N=C1C, energy change -80.8 kcal/mol

C=NC(C)(C=N)CO
* C/N=C(\C)C=N.C=O, energy change +15.3 kcal/mol
* C/N=C(/C)C=N.C=O, energy change +19.2 kcal/mol
* C=N[C@]1(C)CO[C@H]1N, energy change +6.3 kcal/mol
* CC1(C=N)COCN1, energy change -8.7 kcal/mol
* C=C(C=N)CO.C=N, energy change +18.8 kcal/mol
* C#N.C=NC(C)CO, energy change +9.3 kcal/mol

NOC(=O)C(O)Cl
* Cl.NOC(=O)C=O, energy change +15.4 kcal/mol
* NO.O=CCl.[C-]#[O+], energy change +23.6 kcal/mol
* NO/C(O)=C(\O)Cl, energy change +30.1 kcal/mol
* NOC(=O)C(=O)Cl.[H][H], energy change +26.9 kcal/mol